[1,3] hydrogen shift, calculated (gas phase, no zero-point energy; closed-shell steps only)

(barrier, reaction energy; kcal/mol)
CC(=C=CF)[C@@H](Cl)[C@H](N)S>>CC(=C=CF)[C@@H](Cl)[C@H]([NH3+])[S-]  29.9 ± 0.7  17.3 ± 0.7
CNC(=C=CO)OC>>CN/C(=C\C=O)OC  34.1 ± 0.6  -36.4 ± 0.6
N=CC/C(F)=C(/N)O>>N=CC/C(F)=C(/[NH3+])[O-]  42.9 ± 0.6  24.6 ± 0.6
C=C1CC=C(N)NC1>>C=C1CC=C([NH-])[NH2+]C1  56.5 ± 0.6  41.1 ± 0.6
C=NC/N=C/[SiH2]O>>C=NCN/C=[SiH]/O  57.0 ± 0.5  19.1 ± 0.5
C=C=CC1(C)CN1C>>C=C=[C-]C1(C)C[NH+]1C  57.6 ± 0.6  49.2 ± 0.6
CC(O)OCC(=S)CCl>>CC(O)OC/C(S)=C\Cl  58.2 ± 0.6  2.2 ± 0.6
CC#CC(F)C(C)=S>>C=C(S)C(F)C#CC  61.0 ± 0.6  3.5 ± 0.6
CC(O)N=C=O>>C/C(O)=N\C=O  62.1 ± 0.4  2.4 ± 0.4
CC#CC(C)(C)N=C(C)C>>C=C(C)NC(C)(C)C#CC  62.9 ± 0.7  4.8 ± 0.7
C=CNC(C)=N>>C=CNC(=C)N  65.0 ± 0.4  10.3 ± 0.4
C=C(CC=O)C(N)Br>>C=C(/C=C/O)C(N)Br  66.6 ± 0.6  5.9 ± 0.6
C#C/C=C\C(C)=O>>C#CC=C=C(C)O  67.9 ± 0.3  25.4 ± 0.3
CN1OC(=O)CCC1=O>>CN1OC(=O)CC=C1O  68.4 ± 0.6  21.9 ± 0.6
C=C(CCC(=N)P)ON>>C=C(C/C=C(\N)P)ON  68.9 ± 0.6  1.5 ± 0.6
C=NOC(C)CC(=O)CC>>C=NOC(C)/C=C(\O)CC  70.1 ± 0.7  9.6 ± 0.7
C=NOC/N=C/CO>>C=NOCN/C=C/O  71.1 ± 0.6  5.7 ± 0.6
O=C[C@@H]1[C@@H]2SCOCN12>>O/C=C1\C2SCOCN12  71.3 ± 0.6  18.5 ± 0.7
C=CNCC(C)C=O>>C=CNC/C(C)=C\O  72.8 ± 0.6  5.4 ± 0.6
CN1OC(=O)CCC1=O>>CN1OC(O)=CCC1=O  73.6 ± 0.6  21.5 ± 0.6
CCCC(=O)C(C)(C)N>>CC/C=C(\O)C(C)(C)N  74.0 ± 0.6  7.4 ± 0.6
NCN1CC(=O)SC(=C=O)N1>>NCN1C=C(O)SC(=C=O)N1  74.8 ± 0.8  12.1 ± 0.8
CC(=O)C1CCC1=O>>CC(=O)C1=C(O)CC1  76.5 ± 0.3  5.9 ± 0.3
C=C1CC=C(N)NC1>>C=C1CCC(N)=NC1  81.5 ± 0.6  -9.1 ± 0.6
C[C@H](C[C@@H](C)S)/C(N)=C\O>>C/C(CC(C)S)=C(/[NH3+])[CH-]O  81.9 ± 0.7  58.2 ± 0.7